Computed barriers and reaction energies (gas phase, electronic energies; reactants and products apart; closed-shell steps only)

reactant: c1cncc(-[c:1]2[cH:2]cc[o:3]2)c1
product: C(C=[O:3])=[C:2]=[CH:1]c1cccnc1
bonds: broken C1–O3, C2–H4; formed C1–H4
barrier: 92.1 ± 0.8 kcal/mol
reaction energy: +29.8 ± 0.8 kcal/mol

* * *

reactant: O=C(O)[c:1]1cccnc1[O:2][S:3](=O)(=O)[OH:4]
product: O=C(O)[CH:1]1C=CC=NC1=[O:2].O=[S:3](=O)=[O:4]
bonds: broken O2–S3, O4–H5; formed C1–H5
barrier: 47.2 ± 1.0 kcal/mol
reaction energy: +48.9 ± 1.0 kcal/mol

* * *

reactant: C1CC([SH:3])=C1[NH:2][OH:1]
product: C1CC(=[S:3])C1=[NH:2].[OH2:1]
bonds: broken O1–N2, S3–H4; formed O1–H4
barrier: 28.8 ± 0.5 kcal/mol
reaction energy: -30.0 ± 0.5 kcal/mol

reactant: ONC1=C(S)[CH2:1][CH2:2]1
product: ONC(C(S)=[CH2:1])=[CH2:2]
bonds: broken C1–C2
barrier: 33.7 ± 0.5 kcal/mol
reaction energy: -5.5 ± 0.5 kcal/mol

* * *

reactant: C[C@H:1]1C2=N[C@H:4]2[O:3][CH2:2]1
product: C/[CH:1]=C1N=[CH:4]\1.[CH2:2]=[O:3]
bonds: broken C1–C2, O3–C4
barrier: 36.7 ± 0.5 kcal/mol
reaction energy: +20.8 ± 0.5 kcal/mol

* * *

reactant: Cc1ccc([C:2]2=[CH:1]CC2)cc1.[BrH:3]
product: Cc1ccc([C:2]2([Br:3])CC[CH2:1]2)cc1
bonds: broken Br3–H4; formed C1–H4, C2–Br3
barrier: 20.7 ± 0.9 kcal/mol
reaction energy: -21.0 ± 0.8 kcal/mol

reactant: Cc1ccc(C2=[CH:1]CC2)[cH:2]c1.[BrH:3]
product: CC1=C[CH2:2]/C(=C2/CC[CH:1]2[Br:3])C=C1
bonds: broken Br3–H4; formed C1–Br3, C2–H4
barrier: 28.9 ± 0.8 kcal/mol
reaction energy: +7.5 ± 0.9 kcal/mol

reactant: C[c:2]1cc[c:1](C2=CCC2)cc1.[BrH:3]
product: C[C@@H:2]1C=C[C@@:1](C2=CCC2)([Br:3])C=C1
bonds: broken Br3–H4; formed C1–Br3, C2–H4
barrier: 35.8 ± 0.9 kcal/mol
reaction energy: +17.3 ± 0.9 kcal/mol

* * *

reactant: C/C(C=[NH:1])=[C:2](/F)S[CH2:3]Br
product: C/C(=C/[NH2:1])[C@@:2]1(F)S[C@H:3]1Br
bonds: broken C3–H4; formed N1–H4, C2–C3
barrier: 59.0 ± 0.7 kcal/mol
reaction energy: +1.7 ± 0.6 kcal/mol

reactant: N=C/C(=C(\F)[S:2][CH2:3]Br)[CH3:1]
product: Br[CH3:3].N=CC(C(F)=[S:2])=[CH2:1]
bonds: broken C1–H4, S2–C3; formed C3–H4
barrier: 63.9 ± 2.1 kcal/mol
reaction energy: +16.8 ± 0.6 kcal/mol